Calculated reaction path (gas phase, no zero-point energy; ±0.7 kcal/mol)

CC(=O)C/C(=N/O)C1CO1 → CC(=O)C/C(=C/CO)N=O

Reactant (Å):
C 0.15 0.37 0.45
C -0.81 0.88 -0.59
N 1.25 1.01 0.56
O 2.20 0.56 1.46
C -0.31 -0.84 1.19
C -0.53 -0.80 2.64
O 0.60 -1.49 2.09
C -0.73 -0.04 -1.80
C 0.32 0.31 -2.82
O -1.45 -1.01 -1.89
H -1.83 0.86 -0.21
H -0.53 1.90 -0.85
H 1.87 -0.28 1.84
H -0.91 -1.52 0.60
H -0.29 0.10 3.18
H -1.28 -1.45 3.08
H 0.45 -0.52 -3.51
H -0.00 1.20 -3.37
H 1.25 0.56 -2.32

Transition state (Å), 30.8 kcal/mol above it:
C -0.15 0.56 0.49
C -0.92 0.98 -0.74
N 1.00 1.22 0.69
O 1.84 0.68 1.52
C -0.60 -0.54 1.24
C -0.20 -0.87 2.60
O 0.91 -1.49 1.96
C -0.70 -0.07 -1.82
C 0.47 0.14 -2.73
O -1.42 -1.04 -1.87
H -1.99 1.05 -0.54
H -0.54 1.95 -1.05
H 1.51 -0.54 1.76
H -1.29 -1.22 0.74
H 0.08 -0.04 3.25
H -0.83 -1.59 3.11
H 0.64 -0.75 -3.33
H 0.25 0.98 -3.39
H 1.35 0.40 -2.16

Product (Å), at 4.5 kcal/mol:
C -0.36 0.46 0.36
C -1.20 0.73 -0.86
N 0.79 1.31 0.46
O 1.75 0.83 1.04
C -0.72 -0.39 1.34
C 0.05 -0.67 2.60
O 1.07 -1.63 2.40
C -0.74 -0.10 -2.05
C 0.65 0.17 -2.57
O -1.46 -0.94 -2.53
H -2.24 0.49 -0.67
H -1.10 1.79 -1.11
H 1.73 -1.20 1.83
H -1.66 -0.90 1.21
H 0.46 0.26 3.01
H -0.62 -1.10 3.34
H 0.82 -0.41 -3.47
H 0.78 1.23 -2.78
H 1.39 -0.10 -1.82

Bond lengths, start to saddle to product (Å; atoms in order): O4–H13 0.97, 1.28, 2.18; C5–O7 1.44, 1.93, 2.42; O7–H13 1.78, 1.15, 0.96